Computed reactions and their energies (gas phase, electronic energies; reactants and products apart; closed-shell steps only; from a machine-learned potential)

reactant: C=C=C(COC)OC(C)N
product: C=CC(=O)COC.CC=N
reaction energy: -7.3 ± 0.7 kcal/mol

reactant: C=C=C(COC)OC(C)N
product: C=C=C(O)COC.CC=N
reaction energy: 17.2 ± 0.7 kcal/mol

reactant: C=C=C(COC)OC(C)N
product: C=CC(=C)OC(C)N.C=O
reaction energy: -8.8 ± 0.7 kcal/mol

reactant: C=C=C(COC)OC(C)N
product: CC#CCOC.CC(N)=O
reaction energy: -12.0 ± 0.7 kcal/mol

reactant: C=C=C(COC)OC(C)N
product: COCC1=CCNC(C)O1
reaction energy: -29.4 ± 0.7 kcal/mol

reactant: CN(S)PC#N.N=C(CO)N=O
product: CN(S)P(C#N)O/N=C(\N)CO
reaction energy: -60.1 ± 2.2 kcal/mol

reactant: CN(S)PC#N.N=C(CO)N=O
product: CN(S)P(C#N)N/C(CO)=N\O
reaction energy: -51.4 ± 2.2 kcal/mol

reactant: CN(S)PC#N.N=C(CO)N=O
product: CN(S)P(C#N)NC(CO)N=O
reaction energy: -32.5 ± 2.2 kcal/mol

reactant: O=C(Cc1ccc(Cl)cc1)NCB(O)O
product: Cc1ccc(Cl)cc1.O=C=NCB(O)O
reaction energy: 20.1 ± 1.1 kcal/mol

reactant: O=C(Cc1ccc(Cl)cc1)NCB(O)O
product: O=C1C[C@H]2C=CC(Cl)=C[C@@H]2N1CB(O)O
reaction energy: 28.3 ± 1.1 kcal/mol

reactant: O=C(Cc1ccc(Cl)cc1)NCB(O)O
product: O=C1CC2=CC=C(Cl)CC2N1CB(O)O
reaction energy: 16.4 ± 1.1 kcal/mol